Lowest calculated barriers found (electronic energies, gas phase; products apart; closed-shell steps only)

**CC/C(=N\O)C(C)(C)CC**
  CC.CCC(C)(C)C#[N+][O-]   barrier 77.0 ± 0.7 kcal/mol   ΔE = 30.8 ± 0.7 kcal/mol  (loss of ethane)
  C.C=C(N=O)C(C)(C)CC   barrier 79.8 ± 0.7 kcal/mol   ΔE = 38.3 ± 0.7 kcal/mol  (loss of methane)
  C=C(C)CC.CC/C=N/O   barrier 83.3 ± 2.1 kcal/mol   ΔE = 25.7 ± 0.7 kcal/mol


**CC(N)(S)C#CC#N**
  CC([NH3+])([S-])C#CC#N   barrier 31.6 ± 0.6 kcal/mol   ΔE = 21.7 ± 0.6 kcal/mol  ([1,3] hydrogen shift)
  CC(=N)C#CC#N.S   barrier 41.6 ± 0.6 kcal/mol   ΔE = 12.9 ± 0.6 kcal/mol  (loss of hydrogen sulfide)
  C#CC#N.CC(N)=S   barrier 55.7 ± 0.6 kcal/mol   ΔE = 6.4 ± 0.6 kcal/mol
  C#CC#N.CC(=N)S   barrier 58.6 ± 0.6 kcal/mol   ΔE = 16.5 ± 0.6 kcal/mol
  CC1(N)S/C1=C/C#N   barrier 65.8 ± 0.6 kcal/mol   ΔE = -19.0 ± 0.6 kcal/mol


**C=C/C(OC)=C(\O)CO**
  C/C=C(/OC)C(=O)CO   barrier 25.4 ± 0.4 kcal/mol   ΔE = -13.8 ± 0.4 kcal/mol  ([1,5] hydrogen shift)